Calculated reactions (gas phase, electronic energies; relative to the pair in contact; products in contact; closed-shell steps only; from a machine-learned potential)

reactant: CS(=O)[CH:1]1C=CCC1.C[O-:2]
product: C/S([O-])=[C:1]1/C=CCC1.C[OH:2]
bonds: broken C1–H3; formed H3–O2
barrier: 13 ± 3 kJ/mol
reaction energy: -8 ± 3 kJ/mol

reactant: C[O-:2].O=S(C1C=CCC1)[CH3:1]
product: C[OH:2].[O-]S(C1C=CCC1)=[CH2:1]
bonds: broken C1–H3; formed H3–O2
barrier: 17 ± 3 kJ/mol
reaction energy: -2 ± 3 kJ/mol

reactant: CS(=O)C1C=[CH:1]CC1.C[O-:2]
product: CS(=O)C1[CH-][CH:1]([O:2]C)CC1
bonds: formed C1–O2
barrier: 30 ± 3 kJ/mol
reaction energy: 26 ± 3 kJ/mol

reactant: C[O+:4]=[CH2:3].Cl[CH:2]1C=[CH:1]CC1
product: C[OH+:4][CH2:3][CH:1]1C=[C:2](Cl)CC1
bonds: broken C2–H5; formed C1–C3, H5–O4
barrier: 24 ± 3 kJ/mol
reaction energy: -92 ± 3 kJ/mol

reactant: C[O+:4]=[CH2:3].OC1C[CH2:2]C=[CH:1]1
product: C[OH+:4][CH2:3][C@@H:1]1C=[CH:2]C[C@@H]1O
bonds: broken C2–H5; formed C1–C3, H5–O4
barrier: 22 ± 2 kJ/mol
reaction energy: -101 ± 2 kJ/mol

reactant: C[O+]=[CH2:3].OC1CC[CH:1]=[CH:2]1
product: C/[O+]=[CH:3]/[C@H:2]1[C@@H](O)CC[CH2:1]1
bonds: broken C3–H4; formed C1–H4, C2–C3
barrier: 52 ± 2 kJ/mol
reaction energy: -112 ± 2 kJ/mol

reactant: C1=CC([OH:1])CC1.C=[O+:2][CH3:3]
product: C1=CC([OH+:1][CH3:3])CC1.C=[O:2]
bonds: broken O2–C3; formed O1–C3
barrier: 220 ± 2 kJ/mol
reaction energy: -58 ± 2 kJ/mol

reactant: C[O+:4]=[CH2:3].SC1C[CH2:2]C=[CH:1]1
product: C[OH+:4][CH2:3][C@H:1]1C=[CH:2]C[C@H]1S
bonds: broken C2–H5; formed C1–C3, H5–O4
barrier: 26 ± 3 kJ/mol
reaction energy: -100 ± 3 kJ/mol

reactant: C1C[CH:1]=[CH:2]C1.[O+](=[CH2:3])[CH3:4]
product: C1C[CH2:1][CH:2]([CH2:3][O+]=[CH2:4])C1
bonds: broken C4–H5; formed C1–H5, C2–C3
barrier: 14 ± 1 kJ/mol
reaction energy: -43 ± 1 kJ/mol

reactant: C1C[CH:1]=[CH:2]C1.C[O+]=[CH2:3]
product: C/[O+]=[CH:3]/[CH:2]1CCC[CH2:1]1
bonds: broken C3–H4; formed C1–H4, C2–C3
barrier: 29 ± 1 kJ/mol
reaction energy: -105 ± 1 kJ/mol

reactant: C1=CC(CC[OH:1])CC1.[CH2:2]=[O+:3][CH3:4]
product: C1=CC(CC[OH2+:1])CC1.[C-:2]#[O+:3].[CH4:4]
bonds: broken C2–H5, C2–H6, O3–C4; formed O1–H6, C4–H5
barrier: 317 ± 2 kJ/mol
reaction energy: -37 ± 2 kJ/mol

reactant: C[O+:4]=[CH2:3].FC(F)(F)OC1C[CH2:2]C=[CH:1]1
product: C[OH+:4][CH2:3][C@H:1]1C=[CH:2]C[C@H]1OC(F)(F)F
bonds: broken C2–H5; formed C1–C3, H5–O4
barrier: 28 ± 4 kJ/mol
reaction energy: -91 ± 4 kJ/mol

reactant: FC(F)(F)OC1CC[CH:1]=[CH:2]1.[O+](=[CH2:3])[CH3:4]
product: FC(F)(F)O[C@@H]1CC[C@H:1]([CH2:3][O+]=[CH2:4])[CH2:2]1
bonds: broken C4–H5; formed C1–C3, C2–H5
barrier: 38 ± 4 kJ/mol
reaction energy: -85 ± 4 kJ/mol

reactant: C[O+]=[CH2:5].F[C:3](F)([O:2][CH:1]1C=CCC1)[F:4]
product: C1=C[CH+:1]CC1.CO[CH2:5][F:4].F[C:3](F)=[O:2]
bonds: broken C1–O2, C3–F4; formed F4–C5
barrier: 57 ± 4 kJ/mol
reaction energy: -31 ± 4 kJ/mol

reactant: C[O+:4]=[CH2:3].FC(F)(F)O[CH:2]1C=[CH:1]CC1
product: C[O+:4]([CH:1]1C=[C:2](OC(F)(F)F)CC1)[CH3:3]
bonds: broken C2–H5; formed C1–O4, H5–C3
barrier: 66 ± 4 kJ/mol
reaction energy: -61 ± 4 kJ/mol

reactant: C=[O+:3][CH3:4].FC(F)(F)[O:2][CH:1]1C=CCC1
product: C1=C[CH+:1]CC1.C=[O:3].FC(F)(F)[O:2][CH3:4]
bonds: broken C1–O2, O3–C4; formed O2–C4
barrier: 232 ± 4 kJ/mol
reaction energy: -4 ± 4 kJ/mol

reactant: C=[O+:5][CH3:6].F[C:3](F)([O:2][CH:1]1C=CCC1)[F:4]
product: C1=C[CH+:1]CC1.C=[O:5].F[C:3](F)=[O:2].[F:4][CH3:6]
bonds: broken C1–O2, C3–F4, O5–C6; formed F4–C6
barrier: 242 ± 4 kJ/mol
reaction energy: 18 ± 4 kJ/mol

reactant: CC(=O)N[CH:3]1CC[CH:1]=[CH:2]1.C[O+]=[CH2:4]
product: CO[CH2:4][CH:1]1CC/[C:3](=[NH+]/C(C)=O)[CH2:2]1
bonds: broken C3–H5; formed C1–C4, C2–H5
barrier: 21 ± 4 kJ/mol
reaction energy: -155 ± 4 kJ/mol

reactant: C1=C[CH:1]([Cl:2])CC1.O=[N+:3]=O
product: C1=C[CH+:1]CC1.O=[N+:3]([O-])[Cl:2]
bonds: broken C1–Cl2; formed Cl2–N3
barrier: 13 ± 3 kJ/mol
reaction energy: -33 ± 3 kJ/mol

reactant: C1=C[CH:1]([Cl:2])CC1.O=[N+]=[O:3]
product: C1=C[CH+:1]CC1.O=N[O:3][Cl:2]
bonds: broken C1–Cl2; formed Cl2–O3
barrier: 59 ± 3 kJ/mol
reaction energy: 1 ± 3 kJ/mol

reactant: C1=[CH:1]CC[CH2:2]1.O=[N+:4]=[O:3]
product: O=[N+:4]([CH:1]1C=[CH:2]CC1)[OH:3]
bonds: broken C2–H5; formed C1–N4, H5–O3
barrier: 11 ± 2 kJ/mol
reaction energy: -127 ± 2 kJ/mol

reactant: C1=C[CH2:1]CC1Oc1ccccc1.O=[N+:2]=O
product: C1=[CH:1]CC(Oc2ccccc2)[CH+]1.O=[NH+:2][O-]
bonds: broken C1–H3; formed H3–N2
barrier: 100 ± 10 kJ/mol
reaction energy: -49 ± 9 kJ/mol

reactant: CC(CC1[CH:2]=[CH:1]C[CH2:3]1)=[O:4].O=[N+:5]=O
product: CC1=[O+:4][C@H:1]2C[C@@H:3]([N+:5](=O)[O-])[C@@H](C1)[CH2:2]2
bonds: broken C3–H6; formed C1–O4, C2–H6, C3–N5
barrier: 358 ± 4 kJ/mol
reaction energy: -247 ± 4 kJ/mol